Computed reactions, easiest found (gas phase, no zero-point energy; products apart, ions in contact; closed-shell steps only; machine-learned potential)

C=CCc1c[n+](C)[c-]n1C
- C=C/C=C1/CN(C)[C]N1C: activation energy 86.2 ± 0.7 kcal/mol, ΔE 11.8 ± 0.7 kcal/mol  ([1,3] hydrogen shift)
- C[n+]1[c-]n2c(c1)CCCC2: activation energy 103.4 ± 0.7 kcal/mol, ΔE -20.6 ± 0.7 kcal/mol

---

C[Si](C)(C)/C=C(/[O-])CF
- C[Si](C)(C)/[C-]=C(/O)CF: activation energy 57.3 ± 0.6 kcal/mol, ΔE 37.5 ± 0.6 kcal/mol  ([1,3] hydrogen shift)

---

O=NC1=C2OCC2O1
- C=COC(=C=O)N=O: activation energy 18.2 ± 2.1 kcal/mol, ΔE -58.8 ± 2.1 kcal/mol
- O=NC(=O)C1=CCO1: activation energy 21.9 ± 2.1 kcal/mol, ΔE -53.4 ± 2.1 kcal/mol  (ring opening)
- C1O[C@@]23ON=C2O[C@@H]13: activation energy 25.4 ± 2.1 kcal/mol, ΔE -7.4 ± 2.1 kcal/mol  (ring closure (ring of 4))

---

C/C(Br)=C/N=C\CF
- CC(Br)/C=N\C=C\F: activation energy 42.4 ± 0.6 kcal/mol, ΔE -0.5 ± 0.6 kcal/mol  ([1,5] hydrogen shift)

---

CC#C/C=C(\[O-])CCN
- Cc1[c-]cc(CCN)o1: activation energy 29.4 ± 0.7 kcal/mol, ΔE 15.1 ± 0.7 kcal/mol  (ring closure (ring of 5))
- C=C=[C-]/C=C(\O)CCN: activation energy 41.6 ± 0.6 kcal/mol, ΔE 26.1 ± 0.6 kcal/mol  ([1,6] hydrogen shift)
- C[C-]=C=C/C(O)=C/CN: activation energy 54.5 ± 0.6 kcal/mol, ΔE 23.4 ± 0.7 kcal/mol  ([1,3] hydrogen shift)
- CC=C=C[C@@]1([O-])C[C@H]1N: activation energy 75.3 ± 0.7 kcal/mol, ΔE 38.4 ± 0.6 kcal/mol
- C=C.CC#C/C=C(/N)[O-]: activation energy 92.2 ± 0.6 kcal/mol, ΔE 14.7 ± 0.6 kcal/mol  (loss of ethylene)

---

CC1NOCB1N=S
- CC1NOCN2SB12: activation energy 33.2 ± 2.1 kcal/mol, ΔE -9.8 ± 2.1 kcal/mol
- CC1NOCB2SN21: activation energy 34.3 ± 2.1 kcal/mol, ΔE -8.8 ± 2.1 kcal/mol
- C/C=[NH+]\[B-]1(N=S)CO1: activation energy 38.5 ± 2.1 kcal/mol, ΔE -40.1 ± 2.1 kcal/mol

---

C=C(CC)OSC(C)OC
- CCC(C)=O.COC(C)=S: activation energy 34.9 ± 0.7 kcal/mol, ΔE -26.2 ± 0.7 kcal/mol
- C=C(O)CC.COC(C)=S: activation energy 56.6 ± 0.7 kcal/mol, ΔE -14.5 ± 0.7 kcal/mol
- C=CSOC(=C)CC.CO: activation energy 73.0 ± 0.7 kcal/mol, ΔE 17.4 ± 0.7 kcal/mol  (loss of methanol)

---

C#CC(=O)N1CCCN1
- C=C=C([O-])[N+]1=NCCC1: activation energy 46.9 ± 0.7 kcal/mol, ΔE 32.9 ± 2.1 kcal/mol  ([1,5] hydrogen shift)
- C#C/C(O)=N/CCC=N: activation energy 65.5 ± 0.6 kcal/mol, ΔE 0.5 ± 0.6 kcal/mol
- C#C/C(O)=N\CCC=N: activation energy 90.7 ± 2.1 kcal/mol, ΔE -3.0 ± 0.6 kcal/mol